Computed reactions and their energies (electronic energies, gas phase; machine-learned potential, ±1.5 kJ/mol)

C/C=C(/C)C#CC(C)=O
1. C=CC(C)=C=CC(C)=O; ΔE = -9 kJ/mol  ([1,5] hydrogen shift)
2. C=C(O)C#C/C(C)=C\C; ΔE = +44 kJ/mol  ([1,3] hydrogen shift)
3. C/C=C1/CC1=C=C(C)O; ΔE = +168 kJ/mol